[1,5] shift of a group: 6 computed examples (electronic energies, gas phase; closed-shell steps only; machine-learned potential)

(barrier, reaction energy; kcal/mol)
- CC1OC=CC1=S → CC1S/C1=C/C=O: 31.4 ± 0.5, 16.6 ± 0.5
- CC1=CC(=O)C(=O)O1 → CC(=O)/C=C1/OC1=O: 46.0 ± 0.3, 41.1 ± 0.3
- C=C/C=C(\N=O)NS[SiH3] → N=C(/C=C\CS[SiH3])N=O: 52.4 ± 2.1, -4.8 ± 2.1
- C/C(C=O)=C(\F)C1CO1 → CC1=COCOC=C1F: 53.7 ± 2.1, -10.6 ± 0.7
- NC(F)C#CN=C=O → NC(=O)N=C=C=CF: 60.6 ± 0.6, 2.6 ± 0.6
- N[C@H]1[C@@H]2OC(C(=O)Cl)=NN12 → N[C@@H]1N=NC2=C(Cl)O[C@@H]1O2: 63.4 ± 0.7, 47.7 ± 0.7